Substituent effects on [R]C(=C)C with methylborane (addition), calculated (gas phase, no zero-point energy; relative to separate molecules; lowest routes found; from a machine-learned potential, ±0.6 kcal/mol)

R = cyanomethyl: BC.C=C(C)CC#N → CBC(C)(C)CC#N

R,barrier / kcal/mol,reaction energy / kcal/mol
difluoromethyl,-3,-34
cyanomethyl,-2,-32
cyclobutyl,1,-29
fluoro,2,-32
oxiranyl,2,-31